[R]C1CO1 with hydrazine: computed barriers against R (gas phase, electronic energies; relative to separate molecules; closed-shell steps only; lowest routes found; ±2 kJ/mol)

R = isopropyl: CC(C)C1CO1.NN → CC(C)C(CO)NN

barrier, kJ/mol
C1CC1C1CO1.NN → NNC(CO)C1CC1: 198
CC#CC1CO1.NN → CC#CC(CO)NN: 192
CC(C)C1CO1.NN → CC(C)C(CO)NN: 207
ClCC1CO1.NN → NNC(CO)CCl: 190
C=CC1CO1.NN → C=CC(CO)NN: 198
C1CO1.NN → NNCCO: 209
FC1CO1.NN → NNC(F)CO: 213